Calculated barriers for different R in [R]C=CC=O with 1,3-butadiene ([4+2] cycloaddition) (gas phase, electronic energies; relative to separate molecules; lowest routes found; machine-learned potential, ±0.4 kcal/mol)

R = oxiranyl: C=CC=C.O=C/C=C/C1CO1 → O=C[C@@H]1CC=CC[C@H]1[C@@H]1CO1

barrier relative to R = H, reaction energy (kcal/mol)
R = acetyl, -1.2, -42.4
R = formyl, -1.0, -40.6
R = H, 0.0, -41.8
R = oxiranyl, 1.9, -40.8
R = mercapto, 2.9, -39.0
R = methyl, 4.9, -39.2
R = methoxy, 6.4, -35.2
(R = H: 17.0 kcal/mol)